Computed reactions, easiest found (gas phase, electronic energies; reactants and products apart)

**C#CC(=O)C(=S)S**

| product | reaction energy (eV) | barrier (eV) | kind |
|---|---|---|---|
| C#CC1(O)SC1=S | +0.63 ± 0.02 | 0.89 ± 0.02 |  |

* * *

**C/C=N\CN1CC[SiH2]C=C1C**

| product | reaction energy (eV) | barrier (eV) | kind |
|---|---|---|---|
| C=N[C@H](C)[C@H]1[SiH2]CCN=C1C | -0.09 ± 0.03 | 1.63 ± 0.03 | [3,3] sigmatropic shift |

* * *

**CC(N)ON(C)C=C=S**

| product | reaction energy (eV) | barrier (eV) | kind |
|---|---|---|---|
| C/N=C/C(=S)OC(C)N | -2.25 ± 0.03 | 1.46 ± 0.03 | [1,3] shift of a group |
| CC=N.CN(O)C=C=S | +0.89 ± 0.03 | 2.24 ± 0.03 |  |
| CN1O[C@H](N)C[C@@H]2S[C@@H]21 | -1.09 ± 0.03 | 2.40 ± 0.03 |  |
| CC(=S)/C=N/OC(C)N | -1.26 ± 0.03 | 2.76 ± 0.03 | [1,3] shift of a group |

* * *

**CNC(=O)N=S.FC1=C[C@H]2N[C@@H]12**

| product | reaction energy (eV) | barrier (eV) | kind |
|---|---|---|---|
| CN/C(O)=N/SC1=C(F)[C@@H]2N[C@H]12 | -1.51 ± 0.09 | 0.21 ± 0.09 | addition |
| CN/C([O-])=N/SC1=[NH+]CC=C1F | -3.95 ± 0.09 | 2.49 ± 0.09 |  |

* * *

**O=C(Cl)N1[C@H]2C[C@H]21**

| product | reaction energy (eV) | barrier (eV) | kind |
|---|---|---|---|
| C=C/C=N\C(=O)Cl | -1.76 ± 0.02 | 1.43 ± 0.02 |  |
| O/C(Cl)=N\C1C=C1 | +0.33 ± 0.02 | 2.19 ± 0.02 |  |
| C=C/C=N/C(=O)Cl | -1.72 ± 0.02 | 2.25 ± 0.09 |  |

* * *

**C=NC(=O)C1=C(C)C1**

| product | reaction energy (eV) | barrier (eV) | kind |
|---|---|---|---|
| C=N/C(O)=C1\CC1=C | +0.38 ± 0.02 | 1.85 ± 0.03 | [1,5] hydrogen shift |